Calculated reactions (electronic energies, gas phase; reactants and products apart; closed-shell steps only; machine-learned potential)

C1NOCC1[S:3][N:2]=[NH:1]>>C1NOCC1[SH:3].[N:1]#[N:2]
broken N1-H4, N2-S3; formed S3-H4
energy change -229 ± 2 kJ/mol, barrier 63 ± 2 kJ/mol

CC(P)(CN)[CH3:1].C[C@@H:2]1[C@@H](F)S[BH:3]1>>C[C@](P)(CN)[CH2:1][BH:3]S[C@H](F)[CH2:2]C
broken C1-H4, C2-B3; formed C1-B3, H4-C2
energy change -78 ± 4 kJ/mol, barrier 177 ± 4 kJ/mol

CC(C)(P)[CH2:1][NH2:2].C[C@H]1B[S:3][C@@H:4]1F>>CC(B[SH:3])[CH2:4]F.CC(C)(P)[CH:1]=[NH:2]
broken C1-H5, N2-H6, S3-C4; formed H5-C4, H6-S3
energy change -15 ± 4 kJ/mol, barrier 250 ± 9 kJ/mol

C1NC(N[OH:1])=[CH:2]1.N1OC(=[CH2:3])C1=[O:4]>>C1[NH+]=C(N[O-:1])[CH:2]1[CH2:3]C1=C([OH:4])NO1
broken O1-H5; formed C2-C3, H5-O4
energy change -70 ± 4 kJ/mol, barrier 35 ± 4 kJ/mol

O=C1NO[C:4]1=[CH2:3].O[NH:1]C1=[CH:2]CN1>>O=C1NO[C@@:4]1([C@H:2]1CN/C1=[N:1]\O)[CH3:3]
broken N1-H5; formed C2-C4, H5-C3
energy change -224 ± 4 kJ/mol, barrier 77 ± 4 kJ/mol

CC1CN(C)[BH:2]1.CC1N(P)C[NH:1]1>>CC1N(P)C[NH+:1]1[BH-:2]1C(C)CN1C
formed N1-B2
energy change -36 ± 4 kJ/mol, barrier 7 ± 4 kJ/mol

C/C(=[N:1]\C(C)C)[CH:2](C)C>>CC([NH:1]C(C)C)=[C:2](C)C
broken C2-H3; formed N1-H3
energy change +22 ± 3 kJ/mol, barrier 298 ± 3 kJ/mol

CC(C)/C([CH3:1])=[N:2]/C(C)C>>CC(C)C(=[CH2:1])[NH:2]C(C)C
broken C1-H3; formed N2-H3
energy change +17 ± 3 kJ/mol, barrier 338 ± 3 kJ/mol

C/C(=N\[CH:1]([CH3:2])[CH3:3])C(C)C>>C/C(=N\[CH:1]=[CH2:2])C(C)C.[CH4:3]
broken C1-C3, C2-H4; formed C3-H4
energy change +85 ± 3 kJ/mol, barrier 344 ± 9 kJ/mol

CC(C)/C(=N/[CH:2](C)[CH3:3])[CH3:1]>>CC(C)C(/N=[CH:2]\C)=[CH2:1].[CH4:3]
broken C1-H4, C2-C3; formed C3-H4
energy change +91 ± 3 kJ/mol, barrier 349 ± 3 kJ/mol

C[C:1]1(CN)[O:2][CH2:3]C=N[O:4]1>>C(N=[O:4])=[CH2:3].C[C:1](CN)=[O:2]
broken C1-O4, O2-C3
energy change +127 ± 3 kJ/mol, barrier 196 ± 3 kJ/mol

CC1(C[NH2:1])OC[CH:2]=[N:3]O1>>C[C@@]12C[NH:1][C@@H:2](CO1)[NH:3]O2
broken N1-H4; formed N1-C2, N3-H4
energy change +1 ± 3 kJ/mol, barrier 243 ± 3 kJ/mol

NC[C:2]1([CH3:1])OC[CH:3]=N[O:4]1>>NC[C:2](OC[CH2:3]N=[O:4])=[CH2:1]
broken C1-H5, C2-O4; formed C3-H5
energy change +128 ± 3 kJ/mol, barrier 274 ± 3 kJ/mol

NC[C:2]1([CH3:1])ON=CC[O:3]1>>NC[C:2](O/N=C\C[OH:3])=[CH2:1]
broken C1-H4, C2-O3; formed O3-H4
energy change +72 ± 3 kJ/mol, barrier 275 ± 3 kJ/mol

C[C:1]1([CH2:2]N)ON=CC[O:3]1>>C/[C:1](O/N=C\C[OH:3])=[CH:2]\N
broken C1-O3, C2-H4; formed O3-H4
energy change +61 ± 3 kJ/mol, barrier 282 ± 3 kJ/mol